Isomers by computed energy, kJ/mol (gas phase, no zero-point energy; best shapes found; ±3 kJ/mol)

isomer,energy
CB/C=C(\SC)C(C)SC,0
CSC1C2C[BH-]2[S+](C)C1C,6
BC/C=C(\SC)C(C)SC,64